Calculated barriers (gas phase, electronic energies; machine-learned potential, ±0.02 eV)

From C=C(C)C(C)=C=CN
  CC1=C(C)/C(=C\N)C1   activation energy 1.65 eV  (ring closure (ring of 4))
  C=C(C)/C(C)=C\C=N   activation energy 2.32 eV  ([1,3] hydrogen shift)
  CC1=C(C=N)C1(C)C   activation energy 2.62 eV
  C=C(C)/C(C)=C/C=N   activation energy 3.22 eV  ([1,3] hydrogen shift)
  C=C=C.CC#CCN   activation energy 3.37 eV

From C[C@@H](C(=O)Br)[C@H](C)Cl
  Br.CC(=C=O)C(C)Cl   activation energy 1.88 eV  (loss of hydrogen bromide)
  C/C=C(/C)C(=O)Br.Cl   activation energy 2.54 eV  (loss of hydrogen chloride)
  C=CC(C)C(=O)Br.Cl   activation energy 2.62 eV  (loss of hydrogen chloride)
  C[C@@H](Br)[C@H](C)Cl.[C-]#[O+]   activation energy 3.29 eV  (loss of carbon monoxide)
  C/C(=C(/O)Br)C(C)Cl   activation energy 3.34 eV  ([1,3] hydrogen shift)
  CC(C)C(Cl)C(=O)Br   activation energy 3.39 eV